Calculated relative energies of isomers, kcal/mol (electronic energies, gas phase; best shapes found; from a machine-learned potential, ±0.6 kcal/mol)

C=C(C=N)CC(N)=O < C=C(CC=N)C(N)=O < C=C1CC(=N)OC1N < C=C(C=O)CC(=N)N < C=C(C=N)CC(=N)O < C=C(CC#N)C(N)O < C=CCC(=N)OC=N
0, 4, 9, 10, 12, 15, 24